Substituent effects on [R]C=C=O with ethanol (addition), computed (gas phase, no zero-point energy; relative to separate molecules; lowest routes found; machine-learned potential, ±0.6 kcal/mol)

R = cyclobutyl: CCO.O=C=CC1CCC1 → CCO/C(O)=C/C1CCC1

barrier, reaction energy (kcal/mol)
- vinyl  29  -16
- methylsulfonyl  28  -17
- fluoromethyl  28  -17
- acetoxy  28  -21
- chloromethyl  26  -19
- 4-fluorophenyl  26  -18
- methoxymethyl  30  -17
- cyclobutyl  29  -16
- aminomethyl  28  -16
- methylthio  29  -16